Addition, calculated reaction energy and barrier (gas phase, no zero-point energy; relative to separate molecules; closed-shell steps only)

(reaction energy, barrier; eV)
C=C(Br)C(N)F.CN1OC1=C=N>>CN1O[C@@]1(C#N)[C@@](C)(Br)[C@H](N)F  -3.12 ± 0.04  0.41 ± 0.04
C#CC(C)CC.C=CN1C=C1C>>C=CN1CC1(C)C=C=C(C)CC  -2.87 ± 0.04  0.93 ± 0.04
C/C(O)=C(/C)F.O=CCP1SS1>>C=C(O)[C@@](C)(F)[C@@H](O)CP1SS1  -0.90 ± 0.04  0.99 ± 0.04
BrC1=C[C@@H]2N[C@H]12.O=C(O)CF>>O=C(CF)O[C@@]1(Br)C[C@@H]2N[C@@H]21  -1.35 ± 0.03  1.21 ± 0.03
C/C=C(\F)CC.CC1(Br)C=C1>>C=C[C@@](F)(CC)[C@@H]1C[C@@]1(C)Br  -1.90 ± 0.03  1.21 ± 0.03
CC1N=C1CBr.ClC1N=CCO1>>C[C@@H]1[C@H](CBr)N1[C@H]1COC(Cl)=N1  -1.52 ± 0.04  1.22 ± 0.04
BrC1CN=N1.N=C1CSC1F>>N[C@@]1(N2CC(Br)=N2)CS[C@H]1F  -1.08 ± 0.03  1.26 ± 0.03
N#CC1=NNS1.O=C1CC=CO1>>N#CC1=NN(C2CCC(=O)O2)S1  -1.20 ± 0.04  1.63 ± 0.04
C#CC1[C@@H]2C[C@@H]12.CC(Br)C=O>>C[C@@H](Br)COC=C=C1[C@@H]2C[C@@H]12  -0.07 ± 0.03  1.89 ± 0.03
C=CC(=O)N=N.CN(C)N(C)C>>CN(C)N(C)CC/C=C(\O)N=N  -1.02 ± 0.04  1.98 ± 0.09
C/C=C/NCBr.N=CC=O>>CC(CNCBr)OC=C=N  0.35 ± 0.03  2.43 ± 0.03
N#CC=S.NSC1CN1>>N=C=CS[C@@H]1N[C@H]1SN  -0.12 ± 0.03  2.82 ± 0.03
CCCN(C)C.ClC1=COPC1>>CCCN(C)C[C@@H]1OPC[C@H]1Cl  -1.10 ± 0.04  3.96 ± 0.04